Loss of hydrogen bromide, calculated barrier and reaction energy (gas phase, electronic energies; products apart; closed-shell steps only; ±0.03 eV)

barrier, reaction energy in eV
CO[C@@H](CF)[C@H](C)CBr>>Br.C=C(C)C(CF)OC  2.56  0.85
CSN1CCC1(C)Br>>Br.CSN1CC=C1C  1.23  1.21
BrNC1=NOC(Br)C1>>Br.BrNc1ccon1  1.48  0.06
C/N=C(/CBr)C1CN1>>Br.C=NC(=C)C1CN1  2.65  0.80
CCCC(Br)OSC>>Br.CC/C=C/OSC  1.70  0.99
CSN1CCC1(C)Br>>Br.C=C1CCN1SC  1.04  0.98